Ring closure (ring of 5), calculated reaction energy and barrier (gas phase, electronic energies)

reaction energy, barrier in eV
C=CCC[C+](C)C>>CC1(C)C[CH+]CC1  -0.18 ± 0.01  0.27 ± 0.01
C=C=C(N)C(=S)C(S)(Br)C=S>>C=C1C(=[NH2+])C(=S)[C@@](S)(Br)[C@@H]1[S-]  -0.80 ± 0.09  0.63 ± 0.03
C=C=C(N)C(=S)C(S)(Br)C=S>>C=C1C(=[NH2+])C(=S)[C@@](S)(Br)[C@H]1[S-]  -0.78 ± 0.09  0.76 ± 0.03
C=C=C(N)C(=S)C(S)(Br)C=S>>C=C1[SH+]C(Br)(C=S)C([S-])=C1N  +0.01 ± 0.04  0.84 ± 0.04
C=C=C1O[C@@]1(C)[C@@H](C)N>>C=C1[NH2+][C@H](C)[C@]2(C)O[C-]12  +1.30 ± 0.03  1.51 ± 0.03
C=C(C(=N)N)C(=O)ON>>N=C(N)C1=C([O-])O[NH2+]C1  +0.90 ± 0.03  1.53 ± 0.03
C=C(C)NC#CCS>>CC1=[NH+][C-]=C(CS)C1  +0.35 ± 0.02  1.73 ± 0.02
CC(=O)/C=C(\[O-])Cc1ccc(F)cc1>>CC(=O)[C@@H]1C(=O)CC2=C[CH-]C(F)=C[C@H]21  +1.70 ± 0.05  1.76 ± 0.04